Calculated barriers (gas phase, electronic energies; relative to separate molecules; closed-shell steps only)

Reactions of C=C(C#N)C#N.NC=C=CS
- N#CC1(C#N)C/C(=C\N)C1S: Ea = 32 ± 3 kJ/mol  ([2+2] cycloaddition)
- N#CC(C#N)CC(S)C#CN: Ea = 115 ± 3 kJ/mol  (addition)

Reactions of NN1N[C@H]1[C@H](O)CCl
- N=N[C@@H](N)[C@H](O)CCl: Ea = 144 ± 9 kJ/mol
- N/N=[NH+]/[CH-]C(O)CCl: Ea = 162 ± 9 kJ/mol  (ring opening)
- C=C(O)C1NN1N.Cl: Ea = 285 ± 2 kJ/mol  (loss of hydrogen chloride)
- N=CC(O)CCl.N=N: Ea = 338 ± 3 kJ/mol
- NN1CN1.O=CCCl: Ea = 365 ± 2 kJ/mol

Reactions of CO[C@H](C)[C@](C)(Cl)C(S)S
- CO[C@H](C)[C@](C)(Cl)C=S.S: Ea = 184 ± 3 kJ/mol  (loss of hydrogen sulfide)

Reactions of C=N/C(F)=N\C=N
- C/N=C(/F)N=C=N: Ea = 117 ± 2 kJ/mol  ([1,5] hydrogen shift)
- C#N.C=NC(=N)F: Ea = 263 ± 2 kJ/mol  (loss of hydrogen cyanide)

Reactions of CCN1C=C(S)N(N)C1
- CCN1C=C([S-])[NH+](N)C1: Ea = 163 ± 3 kJ/mol  ([1,3] hydrogen shift)
- CCN1CN(N)[C@H]2S[C@H]21: Ea = 165 ± 3 kJ/mol
- CCN1CC(=S)N(N)C1: Ea = 204 ± 3 kJ/mol  ([1,3] hydrogen shift)
- C=C.NN1CN=CC1S: Ea = 244 ± 3 kJ/mol  (loss of ethylene)
- CCN1[C]C(S)N(N)C1: Ea = 262 ± 3 kJ/mol  ([1,2] hydrogen shift)

Reactions of COC1=C[C@H]2C[C@H]2C1
- C=C/C=C\C(=C)OC: Ea = 240 ± 8 kJ/mol
- COC1=CCCC=C1: Ea = 253 ± 1 kJ/mol
- COC1C=CCC=C1: Ea = 256 ± 1 kJ/mol
- COC1C=CC=CC1: Ea = 283 ± 2 kJ/mol
- C=C1CC=C(OC)C1: Ea = 284 ± 9 kJ/mol

Reactions of CSCSN.NC(=S)CCCl
- CSC[S+]=N.NC([S-])CCCl: Ea = 252 ± 9 kJ/mol  (hydrogen transfer between molecules)

Reactions of CC1=C(O)C(C)SC1
- C=C/C(O)=C(/C)CS: Ea = 284 ± 9 kJ/mol
- CCSCC(C)=C=O: Ea = 369 ± 2 kJ/mol

Reactions of OCC1C=NCC1
- C1=CNCC1.C=O: Ea = 193 ± 2 kJ/mol  (loss of formaldehyde)
- C1C[C@H]2CO[C@H]2N1: Ea = 274 ± 2 kJ/mol
- C=C1C=NCC1.O: Ea = 290 ± 2 kJ/mol  (loss of water)
- C1=CN=CC1.CO: Ea = 324 ± 9 kJ/mol  (loss of methanol)
- C=NCC(=C)CO: Ea = 376 ± 2 kJ/mol
- C1=NCCC1.C=O: Ea = 387 ± 2 kJ/mol  (loss of formaldehyde)
- C=N/C=C(\C)CO: Ea = 390 ± 2 kJ/mol

Reactions of C=C(OCF)C(C)OC
- C/C=C(/C)OCF.C=O: Ea = 215 ± 3 kJ/mol  (loss of formaldehyde)
- C/C=C(\C)OCF.C=O: Ea = 225 ± 3 kJ/mol  (loss of formaldehyde)
- COC(C)C(=O)CCF: Ea = 330 ± 3 kJ/mol  ([1,3] shift of a group)
- C#CC(C)OC.OCF: Ea = 353 ± 3 kJ/mol
- CC[C@]1(OCF)O[C@@H]1C: Ea = 363 ± 3 kJ/mol
- C=C=C(C)OC.OCF: Ea = 371 ± 3 kJ/mol
- C.C=C(OCF)C(C)=O: Ea = 386 ± 9 kJ/mol  (loss of methane)

Reactions of C=C[C@H]1COCN(C)[C@H]1C
- C=CC(CC)CO/C=N/C: Ea = 355 ± 9 kJ/mol
- C=C[C@@H](C)[C@H](C)N(C)C=O: Ea = 380 ± 9 kJ/mol
- C#C.CC1CCOCN1C: Ea = 502 ± 3 kJ/mol  (loss of acetylene)

Reactions of COC[O+](C)COCS(C)=O
- COCOC.C[S+]1COCO1: Ea = 84 ± 3 kJ/mol
- C=O.C[O+](C)COCS(C)=O: Ea = 285 ± 3 kJ/mol  (loss of formaldehyde)